Lowest calculated barriers found (gas phase, electronic energies; relative to separate molecules; products apart, ions in contact; closed-shell steps only)

reaction, barrier, reaction energy (kcal/mol)
C=C(OC)OC(C)OC -> C=COC.COC(C)=O | 34.2 ± 0.4 | -9.6 ± 0.4
C=C(OC)OC(C)OC -> C=C(O)OC.C=COC | 52.5 ± 0.4 | 16.5 ± 0.4
C=C(OC)OC(C)OC -> COC(=O)CC(C)OC | 53.6 ± 0.4 | -31.2 ± 0.4
C=C(OC)OC(C)OC -> C=COC(=C)OC.CO | 72.3 ± 0.4 | 23.9 ± 0.4
C=C(OC)OC(C)OC -> C=C(OC)OC.CC=O | 77.6 ± 0.4 | 11.0 ± 0.4
ClCOc1cnn[nH]1.S=CCCOCl -> ClCO[C@@]12C=NN(N1)[C@H](CCOCl)S2 | 19.9 ± 1.0 | 7.0 ± 1.0
N=CC1(/N=C\O)COCC1=O -> [NH2+]=CC1(/N=C\[O-])COCC1=O | 37.3 ± 0.9 | 17.0 ± 0.8
C=C[C@@H](C)[C@]1(N)C=CC1 -> C=C/C=C(/N)C(C)C=C | 27.9 ± 0.7 | -13.3 ± 0.7
C=C[C@@H](C)[C@]1(N)C=CC1 -> C/C=C/C.N=C1C=CC1 | 49.4 ± 0.7 | 14.6 ± 0.6
CC(=C=S)N=O.NC1(Br)C=CO1 -> CC(=[N+]=O)C(=S)C1C=C(N)O1.[Br-] | 19.7 ± 0.8 | -10.1 ± 2.2
C[C@@H]1CN[C@](C)(Br)[C@@H]1CS -> CC1=[NH+]C[C@@H](C)[C@H]1CS.[Br-] | 16.9 ± 0.8 | 4.5 ± 0.8
C[C@@H]1CN[C@](C)(Br)[C@@H]1CS -> C=S.CC1=CC(C)C[NH2+]1.[Br-] | 72.4 ± 0.9 | 28.9 ± 0.8
C[C@@H]1CN[C@](C)(Br)[C@@H]1CS -> C=S.C[C@@H]1CN[C@](C)(Br)C1 | 87.9 ± 0.7 | 26.6 ± 0.7
C[C@@H]1CN[C@](C)(Br)[C@@H]1CS -> C.C[C@@H]1CN=C(Br)[C@@H]1CS | 116.7 ± 0.9 | 20.1 ± 0.7
C=C(N)OC=N -> C#N.CC(N)=O | 27.9 ± 0.4 | -16.2 ± 0.4
C=C(N)OC=N -> C=C=N.NC=O | 31.8 ± 0.4 | 9.0 ± 0.4
C=C(N)OC=N -> C=C(N)NC=O | 46.9 ± 0.4 | -18.5 ± 0.4
C=C(N)OC=N -> N=CCC(N)=O | 47.5 ± 0.4 | -25.7 ± 0.4
C=C(N)OC=N -> C#CN.NC=O | 53.1 ± 0.5 | 23.1 ± 0.4
CC(SN)C(=O)ON -> C[C@@H]1SN[C@@]1(O)ON | 55.4 ± 0.6 | 22.3 ± 0.6
CC(SN)C(=O)ON -> C=CC(=O)ON.NS | 55.5 ± 0.6 | 27.0 ± 0.6
CC(SN)C(=O)ON -> C[C@@H](SN)[C@]1(O)NO1 | 68.0 ± 0.6 | 19.4 ± 0.6
CC(SN)C(=O)ON -> C/C(SN)=C(\O)ON | 74.2 ± 0.6 | 24.4 ± 0.6
N=CC=O.NC(N)=C(O)O -> N=CC(O)C(N)(N)C(=O)O | -2.0 ± 0.7 | -43.6 ± 0.7
N=CC=O.NC(N)=C(O)O -> N=CC(O)C(O)(O)C(=N)N | 0.5 ± 0.7 | -34.8 ± 0.7
N=CC=O.NC(N)=C(O)O -> N=CCOC(O)(O)C(=N)N | 28.1 ± 0.7 | -29.6 ± 0.7
CO[C@@]1(C(C)C)CCC[C@H]1N -> CCCC(C=N)(OC)C(C)C | 97.2 ± 0.8 | 12.1 ± 0.8
CO[C@@]1(C(C)C)CCC[C@H]1N -> C=C[C@@](OC)(C(C)C)[C@@H](C)N | 97.2 ± 2.1 | 19.9 ± 0.8
CO[C@@]1(C(C)C)CCC[C@H]1N -> CC[C@H](C)[C@]1(O)CCC[C@H]1N | 107.3 ± 2.1 | -14.5 ± 0.8
C=C(CN)C(C)(N)C(C)C -> CC(C)[C@@](C)(N)[C@@H]1C[C@@H]1N | 68.5 ± 0.7 | 5.1 ± 0.7
C=C(CN)C(C)(N)C(C)C -> CC(C)[C@@](C)(N)[C@@]1(C)CN1 | 73.8 ± 0.7 | 8.2 ± 0.7
C=C(CN)C(C)(N)C(C)C -> CC(C)[C@@]1(C)N[C@@]1(C)CN | 75.8 ± 0.7 | 6.9 ± 0.7
C=C(CN)C(C)(N)C(C)C -> CC(C)[C@@]1(C)N[C@]1(C)CN | 80.9 ± 2.1 | 6.6 ± 0.7
C/C=C(CBr)\C(O)=C\F -> C[C@@H]1C(CBr)=C(O)[C@@H]1F | 38.2 ± 0.6 | 2.4 ± 0.6
C/C=C(CBr)\C(O)=C\F -> CCC1(CBr)O/C1=C\F | 73.3 ± 0.7 | 24.5 ± 0.6